Isomers by computed energy, kcal/mol (electronic energies, gas phase; best shapes found)

N#CC1CC=C(Cl)C1=S < N#C[C@@H]1C[C@@H]1C(Cl)=C=S < S=C=C(Cl)C1CC=C=N1
0, 33 ± 2, 98 ± 2

---

C=C(O)C(F)(C=O)N=O < O=N[C@@]1(F)C(=O)C[C@H]1O < C=C1O[C@@H](O)[C@@]1(F)N=O < C=C([O-])C(F)(C=O)[NH+]=O
0, 1 ± 1, 10 ± 1, 26 ± 2

---

CC1=NC(C)NC1 < CC1CN=CCN1 < C/C=N/CC(C)=N < C=CNCC(C)=N < C=CNCC(=C)N
0, 9 ± 1, 11 ± 1, 17 ± 1, 20 ± 1

---

C[C@@]1(Cl)CC[Si@H](Cl)C1 < C[C@@]1(Cl)CC[SiH2][C@@H]1Cl < C[C@@H]1[C@H](Cl)C[SiH2][C@@H]1Cl < CC1CC[SiH2]C1(Cl)Cl
0, 41 ± 1, 44 ± 1, 45 ± 1